Computed reactions and their energies (gas phase, no zero-point energy; products apart; closed-shell steps only)

C/C=C1/SC1(O)CC

| product | reaction energy (kJ/mol) | kind |
|---|---|---|
| C/C=C(/S)C(=O)CC | -53 ± 2 |  |
| CCC(=O)C(=S)CC | -66 ± 2 |  |

C=C(N=S)/C([O-])=C/O[S+]=O

| product | reaction energy (kJ/mol) | kind |
|---|---|---|
| C=C1C(=O)C(O[S+]=O)N1[S-] | -63 ± 9 | ring closure (ring of 4) |

C/N=C1\CCC(C)=CC1Br

| product | reaction energy (kJ/mol) | kind |
|---|---|---|
| C=N[C@]12CC[C@@H](C)[C@H]1[C@H]2Br | 74 ± 3 |  |
| C/N=C1\CCC1(C)/C=C\Br | 111 ± 3 | [1,3] shift of a group |

C[C@H]1[C@H](O)[C@H]1NP

| product | reaction energy (kJ/mol) | kind |
|---|---|---|
| CC(/C=N/P)CO | -49 ± 2 |  |
| CCC(C=O)NP | -79 ± 2 |  |
| CC1=CC1NP.O | 131 ± 2 | loss of water |
| CC1C=C1NP.O | 126 ± 2 | loss of water |

C[C@]12C[C@H]1NCC2=O

| product | reaction energy (kJ/mol) | kind |
|---|---|---|
| C[C@]12[CH-][C@H]1[NH2+]CC2=O | 266 ± 2 | hydrogen shift |
| CC1CC=[NH+]C=C1[O-] | 16 ± 2 |  |
| C[C@]12C[C@H]1NC=C2O | 54 ± 2 | [1,3] hydrogen shift |
| C[C@]12C[C@H]1N1C[C@@]12O | 172 ± 2 |  |

CCN(C)OCN

| product | reaction energy (kJ/mol) | kind |
|---|---|---|
| C=NCC.NCO | -64 ± 2 |  |
| CN(C)COCN | -98 ± 2 |  |